Calculated reaction energies (gas phase, electronic energies; reactants and products apart; closed-shell steps only; ±0.6 kcal/mol)

reaction, reaction energy (kcal/mol)
N#CC1CS1.[SiH4]>>[SiH3]/N=C/C1CS1,-23.6
N#CC1CS1.[SiH4]>>CC(C#N)S[SiH3],-43.8
N#CC1CS1.[SiH4]>>N#CC1([SiH3])CS1.[H][H],3.4
NCC1CS1.[SiH4]>>[H][H].[SiH3]NCC1CS1,-6.4
[SiH4].c1csc(C2CS2)c1>>[SiH3][C@]1([C@@H]2CS2)C=CCS1,-8.4
[SiH4].c1csc(C2CS2)c1>>[SiH3][C@]1([C@H]2CS2)C=CCS1,-9.0
[SiH4].c1csc(C2CS2)c1>>[SiH3][C@H]1C=C[C@H]([C@@H]2CS2)S1,-7.5
C=C(C)C1CS1.CN(C)C>>C[C@H](CCN(C)C)[C@H]1CS1,-24.3
CN(C)C.CS(=O)(=O)C1CS1>>CC(SCN(C)C)S(C)(=O)=O,-24.9
C#CC1CS1.CN(C)C>>C#CC(=C)S.CN(C)C,0.0
CN(C)C.C[Si](C)(C)C1CS1>>C[N+](C)(C)CC([S-])[Si](C)(C)C,8.8
CN(C)C.NC1CS1>>CN(C)CC(N)CS,-21.8